Loss of ammonia: 6 computed examples (gas phase, no zero-point energy; products apart; closed-shell steps only; ±0.6 kcal/mol)

barrier, reaction energy in kcal/mol
C=C[C@H]([C@H](N)O)[C@@H]1C=N1>>C=C[C@H](C=O)[C@@H]1C=N1.N  40.6  13.1
NCCOCC1CCC1>>C=COCC1CCC1.N  74.4  11.2
C/C(Cl)=C\CC(C)N>>C=CC/C=C(\C)Cl.N  74.6  18.8
NCCOCCO>>C=COCCO.N  74.7  12.3
CCC(C)(N)N(C#N)CO>>C/C=C(/C)N(C#N)CO.N  78.1  18.6
CCC(N)C(C)(C)Cl>>C/C=C/C(C)(C)Cl.N  78.8  15.0